Computed reactions and their energies (gas phase, electronic energies; products apart; ±0.6 kcal/mol)

N#CC1=CP[NH:1][S:2]1 → N#CC(C=[PH]=[NH:1])=[S:2] (ring opening): broken N1–S2; ΔE 22.6 kcal/mol

N#C[C:1]1=[CH:2][PH:3]NS1 → N#C[C:1]12SN[P:3]1[CH2:2]2 (rearrangement): broken P3–H4; formed C1–P3, C2–H4; ΔE 16.8 kcal/mol

N#CC1=C[PH:1][NH:2][S:3]1 → N#CC(/C=[P:1]\[NH2:2])=[S:3] (rearrangement): broken P1–H4, N2–S3; formed N2–H4; ΔE -7.3 kcal/mol

C(C1=C[PH:2]NS1)#[N:1] → C(=C1C=[P:2]NS1)=[NH:1] ([1,5] hydrogen shift): broken P2–H3; formed N1–H3; ΔE 22.3 kcal/mol

CC[Si@@](C)(CS)[S:1][C@@:2](N)([SiH3])[CH3:3] → CC[Si](C)(CS)[SH:1].N[C:2]([SiH3])=[CH2:3] (fragmentation): broken S1–C2, C3–H4; formed S1–H4; ΔE 17.1 kcal/mol

CC[Si@@](C)(CS)S[C@@:1]([SiH3])([CH3:2])[NH2:3] → CC[Si](C)(CS)S[C:1]([SiH3])=[CH2:2].[NH3:3] (loss of ammonia): broken C1–N3, C2–H4; formed N3–H4; ΔE 13.4 kcal/mol

C[C@](N)([SiH3])S[Si@@:2](C)([CH2:1]C)[CH2:3][SH:4] → C[C@](N)([SiH3])S[Si@@:2](C)([CH2:3][CH2:1]C)[SH:4] (rearrangement): broken C1–Si2, C3–S4; formed C1–C3, Si2–S4; ΔE -17.2 kcal/mol

N[BH:1]/[N:2]=[N:3]\[C:4]#CS → N[BH:1][C:4]#CS.[N:2]#[N:3] (loss of nitrogen): broken B1–N2, N3–C4; formed B1–C4; ΔE -65.5 kcal/mol

N[BH:1]/N=N\C#[C:2]S → N[B-:1]1=N[N+]#C[CH:2]1S (rearrangement): broken B1–H3; formed B1–C2, C2–H3; ΔE 15.0 kcal/mol

N[BH:1]/N=N\[C:2]#CS → N[B-:1]#[N+]/N=[CH:2]/[C]S ([1,4] hydrogen shift): broken B1–H3; formed C2–H3; ΔE 16.4 kcal/mol

NB/N=N\C#[C:1][SH:2] → NBN=[N+]=C=[CH:1][S-:2] ([1,2] hydrogen shift): broken S2–H3; formed C1–H3; ΔE -22.5 kcal/mol

NC/C(=N/[OH:3])C(S)[CH:2]=[NH:1] → NCC1=N[O:3][C@H:2]([NH2:1])[C@H]1S (rearrangement): broken O3–H4; formed N1–H4, C2–O3; ΔE -13.9 kcal/mol

NC/C([CH:3](S)[CH:2]=[NH:1])=[N:4]/O → NC/C(=[CH:3]/S)[NH:4]O.[N:1]#[CH:2] (loss of hydrogen cyanide): broken N1–H5, C2–C3; formed N4–H5; ΔE 19.8 kcal/mol

N=C[CH:1](/C(CN)=N\[OH:3])[SH:2] → N=C/[CH:1]=C(/CN)N=[O:3].[SH2:2] (loss of hydrogen sulfide): broken C1–S2, O3–H4; formed S2–H4; ΔE 31.3 kcal/mol

NC/[C:2](C(S)C=[NH:1])=[N:3]/O → NC[C@@:2]1([NH:3]O)[C@H](S)C=[N:1]1 (rearrangement): broken N1–H4; formed N1–C2, N3–H4; ΔE 17.5 kcal/mol